Loss of acetylene, calculated (gas phase, electronic energies; products apart; closed-shell steps only; from a machine-learned potential)

reaction energy, barrier in kJ/mol
C=COC(=S)CCN | C#C.NCCC(=O)S | 107 ± 2 | 242 ± 2
C=COC(=O)Cl | C#C.O=C(O)Cl | 122 ± 2 | 243 ± 2
C=COC1=CC1C | C#C.CC1CC1=O | 36 ± 1 | 244 ± 1
C#CC(CC)(CC)NC | C#C.CCC(CC)=NC | 79 ± 3 | 257 ± 3
C#CC(O)(O)C(C)(C=C)OC | C#C.C=CC(C)(OC)C(=O)O | 3 ± 2 | 285 ± 2
C=CC(C)(C)C(=C)S | C#C.CC(C)=C(C)S | 152 ± 2 | 286 ± 2
C=C=C(C=C)C(C)Cl | C#C.CC#CC(C)Cl | 173 ± 2 | 303 ± 2
C=CC(C=O)OC#N | C#C.N#CO/C=C/O | 203 ± 2 | 306 ± 2
C=COC(C)(O)C(C)C | C#C.CC(C)C(C)(O)O | 130 ± 2 | 346 ± 2
C=CC(C#N)OC#N | C#C.N#COC=C=N | 284 ± 2 | 363 ± 2
C=CC(OC#N)C(N)=O | C#C.N#CO/C=C(/N)O | 280 ± 3 | 366 ± 3
C#CC(C)C(C)(CF)CF | C#C.C=CC(C)(CF)CF | 125 ± 3 | 448 ± 3